Calculated reactions, lowest barriers found (electronic energies, gas phase; reactants and products apart; closed-shell steps only)

Start: CC[C@@]1(C)SCP[C@H]1C

| product | barrier (kcal/mol) | reaction energy (kcal/mol) |
|---|---|---|
| C=P[C@@H](C)[C@](C)(S)CC | 60 ± 1 | 21 ± 1 |
| C=C(CC)C(C)PCS | 64 ± 1 | 21 ± 1 |


Start: C#CC(S)CC(C)C

| product | barrier (kcal/mol) | reaction energy (kcal/mol) |
|---|---|---|
| C=C(C)C.C=C=CS | 59 ± 1 | 21 ± 1 |
| C=C1SC1CC(C)C | 63 ± 1 | -12 ± 1 |
| C#CC=S.CC(C)C | 82 ± 1 | 22 ± 1 |
| C=C1C[C@@H](C)C[C@@H]1S | 84 ± 1 | -31 ± 1 |


Start: C1CC2=C(O1)S2.C=NC(C)(N)S

| product | barrier (kcal/mol) | reaction energy (kcal/mol) |
|---|---|---|
| CC1(N)NCC2=C(OCC2)SS1 | 24 ± 1 | -103 ± 1 |


Start: CC1=N[C-](/[S+]=N/C#CS)CO1

| product | barrier (kcal/mol) | reaction energy (kcal/mol) |
|---|---|---|
| CC1=NC(=S)CO1.N#CC=S | 38 ± 1 | -40 ± 1 |
| CC1[N-]C(SN=C=C=[SH+])=CO1 | 92 ± 2 | 26 ± 2 |